Computed reactant, transition state and product (gas phase, electronic energies; machine-learned potential, ±0.02 eV)

SN1NC/C1=C/Cl → [S-]N1[NH2+]C/C1=C/Cl ([1,3] hydrogen shift)

12
reactant, positions in Å
S 1.8 -1.6 0.4
N 0.2 -1.0 0.5
N -0.0 0.0 1.6
C -0.8 0.8 0.6
C -0.3 -0.0 -0.5
C -0.2 0.0 -1.8
Cl 0.5 -1.2 -2.8
H 2.5 -0.5 0.2
H -0.6 -0.5 2.2
H -1.9 0.8 0.7
H -0.5 1.9 0.6
H -0.7 0.9 -2.3

12
transition state, 1.38 eV above the reactant
S 2.0 -1.3 0.3
N 0.2 -1.1 0.3
N 0.2 -0.1 1.4
C -0.5 0.9 0.5
C -0.3 -0.1 -0.6
C -0.4 -0.1 -1.9
Cl -0.0 -1.5 -2.8
H 1.5 -0.2 1.4
H -0.3 -0.4 2.2
H -1.5 1.1 0.8
H 0.1 1.8 0.4
H -0.8 0.7 -2.5

12
product, +1.06 eV relative to the reactant
S 2.0 -1.6 0.2
N 0.3 -1.1 0.3
N 0.2 -0.0 1.4
C -0.5 0.9 0.5
C -0.2 -0.1 -0.6
C -0.4 -0.1 -1.9
Cl 0.1 -1.5 -2.9
H 1.2 0.2 1.6
H -0.2 -0.4 2.2
H -1.6 1.0 0.7
H -0.0 1.8 0.4
H -0.8 0.7 -2.4

Changing bonds at start, saddle and product (Å; atoms numbered as listed): S1-H8 1.35, 1.70, 2.43; N3-H8 2.89, 1.26, 1.03